Easiest reactions found, calculated (gas phase, electronic energies; reactants and products apart; closed-shell steps only)

reaction, barrier, reaction energy (kcal/mol)
C=C[C@]1(S)CO[C@@H](F)O1 >> C=CC(=S)COC(O)F  44.8 ± 0.6  5.6 ± 0.7
C=C[C@]1(S)CO[C@@H](F)O1 >> C=CC(=S)OC(F)OC  83.0 ± 0.6  6.5 ± 0.7
O=C(O)C1(Cl)CC1 >> OC1=C(Cl)CCO1  59.5 ± 2.1  11.7 ± 0.5
O=C(O)C1(Cl)CC1 >> CCC1(Cl)OC1=O  62.9 ± 0.5  18.2 ± 0.5
O=C(O)C1(Cl)CC1 >> O=C=C(Cl)CCO  73.9 ± 2.1  24.1 ± 0.5
O=C(O)C1(Cl)CC1 >> Cl.O=C(O)C1=CC1  83.1 ± 0.5  43.7 ± 0.5
CC/C=C/NCC >> C=C.CCCC=N  58.4 ± 0.5  19.1 ± 0.5
CC/C=C/NCC >> CCC/C=N/CC  64.6 ± 0.5  -4.2 ± 0.5
CC/C=C/NCC >> C=C.CC/C=C/N  76.0 ± 0.5  21.0 ± 0.5
CC/C=C/NCC >> C.C=N/C=C/CC  86.4 ± 2.1  17.0 ± 0.5
CNOC(=N)C[SiH3] >> C=N.NC(=O)C[SiH3]  37.5 ± 0.6  -30.7 ± 0.5
CNOC(=N)C[SiH3] >> C=C=N.CNO[SiH3]  45.8 ± 0.5  16.9 ± 0.5
CNOC(=N)C[SiH3] >> CN1OC1(N)C[SiH3]  50.5 ± 0.5  10.4 ± 0.5
CNOC(=N)C[SiH3] >> CNNC(=O)C[SiH3]  52.4 ± 0.5  -27.4 ± 0.5
CNOC(=N)C[SiH3] >> C=N.N=C(O)C[SiH3]  58.2 ± 0.5  -19.4 ± 0.5
CNOC(=N)C[SiH3] >> CNOC#N.C[SiH3]  105.5 ± 0.5  28.9 ± 0.5
C/C(N)=N/C(C)=C(/C)N >> CC(=N)/N=C(/C)C(C)N  39.5 ± 0.6  6.5 ± 0.6
C=C(CO)N=O.[C-]#[N+]NC(=C)C >> C=C(C)N/N=C1/CC1(CO)N=O  17.3 ± 2.2  -19.3 ± 0.8
C[C@H]1C[C@@](C)(F)N=CO1 >> C=CCC(C)(F)NC=O  59.5 ± 0.6  3.8 ± 0.6
C[C@H]1C[C@@](C)(F)N=CO1 >> C=NC(C)(F)CC(C)=O  84.4 ± 0.6  10.3 ± 0.6
C[C@H]1NCCC[C@]1(C)N >> C=CC(C)(N)CCCN  69.5 ± 0.6  19.9 ± 0.6
C[C@H]1NCCC[C@]1(C)N >> C[C@H]1[NH2+]C[CH-]C[C@]1(C)N  74.9 ± 0.7  68.3 ± 0.7
C[C@H]1NCCC[C@]1(C)N >> C.CC1NCCCC1=N  87.3 ± 2.1  15.1 ± 0.6
C[C@H]1NCCC[C@]1(C)N >> CCCNC(C)C(C)=N  101.9 ± 0.6  14.2 ± 0.7
C[C@H]1NCCC[C@]1(C)N >> C=N[C@H](C)[C@@](C)(N)CC  111.8 ± 0.6  16.7 ± 0.6